Calculated barriers (electronic energies, gas phase; relative to the pair in contact; from a machine-learned potential, ±0.5 kcal/mol)

# O=C=NCCO.[Cl-]
  O=C1NCCO1.[Cl-]   Ea = 28 kcal/mol
  N#C[O-].OCCCl   Ea = 35 kcal/mol
  [O-]/C(O)=N/CCCl   Ea = 49 kcal/mol
  C=CO.N=C=O.[Cl-]   Ea = 63 kcal/mol
  C=CO.Cl.N#C[O-]   Ea = 66 kcal/mol

* * *

# NCCN=C=O.[Cl-]
  N#C[O-].NCCCl   Ea = 34 kcal/mol
  C=CN.Cl.N#C[O-]   Ea = 48 kcal/mol